Calculated reactions (gas phase, no zero-point energy; relative to separate molecules; closed-shell steps only; from a machine-learned potential)

C1=CCCC1.COO

| product | barrier (kcal/mol) |
|---|---|
| COOC1CCCC1 | 42 ± 1 |
| OOCC1CCCC1 | 94 ± 1 |


C1=CC(C2CC2)CC1.C=COC

| product | barrier (kcal/mol) |
|---|---|
| COCCC1C=C(C2CC2)CC1 | 40 ± 1 |
| CO[C@H](C)[C@H]1C=C(C2CC2)CC1 | 40 ± 1 |


C=COC.SC1C=CCC1

| product | barrier (kcal/mol) |
|---|---|
| CO[C@H](C)[C@H]1C=C(S)CC1 | 39 ± 1 |
| CO[C@H](C)[C@H]1C=CC[C@@H]1S | 40 ± 1 |
| CO[C@H](C)[C@@H]1C=C(S)CC1 | 40 ± 1 |
| COCCC1C=C(S)CC1 | 41 ± 1 |
| COCC[C@H]1C=CC[C@@H]1S | 41 ± 1 |
| CO[C@H](C)[C@H]1C=CC[C@H]1S | 42 ± 1 |
| COCCSC1C=CCC1 | 58 ± 2 |